Ring closure (ring of 5): 6 computed examples (gas phase, no zero-point energy; closed-shell steps only)

barrier in kcal/mol
- [BH3-]O/C(C)=[O+]\CC(N)=O → [BH3-]OC1(C)[NH2+]C(=O)CO1: 26.9 ± 0.7
- COCN(C#[S+])Cc1ccncc1 → COCN1CC2=CC=[N+]=CC2C1=S: 22.5 ± 0.9
- CNCC(C)CC=C=O → CC1CC([C-]=O)[NH+](C)C1: 59.9 ± 0.7
- CC1C/C(=C/C(O)=C=O)N1 → CC1CC2=CC(O)=C([O-])[NH+]21: 11.4 ± 0.7
- C=CB(O)C(O)=C=C(C)[SiH3] → C/C([SiH3])=C1\CC=[B-](O)C1=[OH+]: 30.0 ± 0.7
- N=NC1=CCC1=C=S → [S-]C1=C2CC=C2N=[NH+]1: 53.6 ± 2.1